Computed barriers for different R in [R]CN=C=O with pyrrole (addition) (electronic energies, gas phase; relative to separate molecules; lowest routes found; ±4 kJ/mol)

R = cyanomethyl: N#CCCN=C=O.c1cc[nH]c1 → N#CC/C=N\C(=O)C1CC=CN1

R,barrier / kJ/mol,reaction energy / kJ/mol
bromo,167,+36
cyanomethyl,175,+48
hydroxy,176,-23
cyclopropyl,193,+33
dihydroxyboryl,203,+67